Calculated reactions, lowest barriers found (electronic energies, gas phase; products apart; ±0.7 kcal/mol)

Start: C=N[C@@H](C)[C@]1(C)ON1C
- C/C=N/CN(C)C(C)=O: activation energy 38.4 kcal/mol, ΔE -63.2 kcal/mol
- C=N[C@@H](C)[C@](C)(O)N=C: activation energy 52.4 kcal/mol, ΔE -41.8 kcal/mol
- C=NC(C)C(=C)N(C)O: activation energy 66.5 kcal/mol, ΔE -0.7 kcal/mol

* * *

Start: CC(C)(C=C=C(F)S)CO
- C=O.CC(C)=C/C=C(\F)S: activation energy 39.1 kcal/mol, ΔE 1.6 kcal/mol
- CC(C)(/C=C\C(F)=S)CO: activation energy 43.8 kcal/mol, ΔE -19.8 kcal/mol
- CC(C)(C=C=C=S)CO.F: activation energy 47.4 kcal/mol, ΔE 5.3 kcal/mol
- C#CC(F)S.C=C(C)CO: activation energy 62.1 kcal/mol, ΔE 28.8 kcal/mol
- CC1(C)CO/C(=C(/F)S)C1: activation energy 65.8 kcal/mol, ΔE -26.3 kcal/mol
- CC1(C)COC(F)=C(S)C1: activation energy 75.4 kcal/mol, ΔE -34.2 kcal/mol
- CC1(C)C=CC(F)(S)OC1: activation energy 78.3 kcal/mol, ΔE -34.4 kcal/mol
- C=O.CC(C)C=C=C(F)S: activation energy 94.6 kcal/mol, ΔE 21.3 kcal/mol